Lowest calculated barriers found (gas phase, no zero-point energy; products apart)

Reactions of C#C/C(=N\N=C)C(C)=O
1. CC(=O)C1=C=CCN=N1; ΔE = 51 ± 3 kJ/mol, barrier 134 ± 3 kJ/mol

Reactions of C[C@H](C(C)(C)[SiH3])[C@@](C)(F)Cl
1. C/C(F)=C(\C)C(C)(C)[SiH3].Cl; ΔE = 69 ± 3 kJ/mol, barrier 209 ± 3 kJ/mol
2. C=C(Cl)C(C)C(C)(C)[SiH3].F; ΔE = 60 ± 3 kJ/mol, barrier 271 ± 3 kJ/mol
3. C/C(Cl)=C(/C)C(C)(C)[SiH3].F; ΔE = 61 ± 3 kJ/mol, barrier 276 ± 3 kJ/mol

Reactions of CC/C=C(/N)C(F)[SiH3]
1. CC/C=C(/N)C[SiH2]F; ΔE = -242 ± 2 kJ/mol, barrier 151 ± 2 kJ/mol
2. CCCC(=[NH2+])C(F)[SiH2-]; ΔE = 102 ± 2 kJ/mol, barrier 200 ± 2 kJ/mol
3. C/C=C\C(N)=C\F.[SiH4]; ΔE = 104 ± 2 kJ/mol, barrier 244 ± 2 kJ/mol
4. CCCC(=N)C(F)[SiH3]; ΔE = -16 ± 2 kJ/mol, barrier 272 ± 2 kJ/mol
5. CC/C=C(/N)C=[SiH2].F; ΔE = 92 ± 2 kJ/mol, barrier 281 ± 2 kJ/mol
6. C.C=C/C(N)=C(/F)[SiH3]; ΔE = 52 ± 2 kJ/mol, barrier 321 ± 9 kJ/mol

Reactions of C#CC(C=C)NC
1. C=C=CC=C.C=N; ΔE = 40 ± 2 kJ/mol, barrier 189 ± 2 kJ/mol
2. C#C/C=C/C.C=N; ΔE = 40 ± 2 kJ/mol, barrier 222 ± 2 kJ/mol
3. C#C.C=C=CNC; ΔE = 142 ± 2 kJ/mol, barrier 281 ± 2 kJ/mol
4. C=CC1(NC)C=C1; ΔE = 59 ± 2 kJ/mol, barrier 281 ± 2 kJ/mol
5. C#C.C=C/C=N/C; ΔE = 57 ± 2 kJ/mol, barrier 284 ± 2 kJ/mol